Calculated reactions, lowest barriers found (gas phase, electronic energies; products apart; from a machine-learned potential, ±0.5 kcal/mol)

Reactions of C/N=C/COCF
→ C=CNC.O=CF: barrier 51.6 kcal/mol; ΔE -2.4 kcal/mol
→ CN/C=C/OCF: barrier 66.4 kcal/mol; ΔE 5.9 kcal/mol  ([1,3] hydrogen shift)
→ C/N=C(\F)COC: barrier 90.3 kcal/mol; ΔE -1.4 kcal/mol